Computed reactions, easiest found (gas phase, no zero-point energy; products apart; from a machine-learned potential, ±3 kJ/mol)

{
  "reactant": "C[C@@H]1C[C@@H](S)OC1(C)C",
  "reactions_kj_mol": [
    {
      "product": "CC(CC=S)C(C)(C)O",
      "barrier": 147,
      "reaction_energy": 51
    },
    {
      "product": "CC(C)C(C)(C)OC=S",
      "barrier": 332,
      "reaction_energy": 41
    }
  ]
}
{
  "reactant": "CCC(C)(COF)SN",
  "reactions_kj_mol": [
    {
      "product": "CCC1(C)COS1=N.F",
      "barrier": 77,
      "reaction_energy": -178,
      "type": "loss of hydrogen fluoride"
    },
    {
      "product": "CCC(C)(C=O)SN.F",
      "barrier": 165,
      "reaction_energy": -319,
      "type": "loss of hydrogen fluoride"
    }
  ]
}